Easiest reactions found, calculated (gas phase, no zero-point energy; reactants and products apart; closed-shell steps only; machine-learned potential)

Start: BC.COCS(=O)(=O)Cl
1. CBO[SH](=O)(Cl)COC; activation energy 1.04 ± 0.03 eV; ΔE = -0.25 ± 0.03 eV  (addition)
2. BCOCS(=O)(=O)Cl.C; activation energy 1.38 ± 0.03 eV; ΔE = -0.02 ± 0.03 eV
3. BC(OC)S(=O)(=O)Cl.C; activation energy 1.52 ± 0.03 eV; ΔE = 0.08 ± 0.03 eV

Start: CO.O=C(O)CS(=O)(=O)Cl
1. COS(=O)(=O)CC(=O)O.Cl; activation energy 1.54 ± 0.03 eV; ΔE = -0.54 ± 0.03 eV
2. COC(O)(O)CS(=O)(=O)Cl; activation energy 1.79 ± 0.03 eV; ΔE = -0.26 ± 0.03 eV  (addition)

Start: C=CCS(=O)(=O)Cl.CP(C)C
1. CCC(CS(=O)(=O)Cl)P(C)C; activation energy 3.00 ± 0.09 eV; ΔE = -0.98 ± 0.03 eV

Start: CC(=O)N(C)CC(C)(C)C
1. C=NCC(C)(C)C.CC=O; activation energy 3.87 ± 0.03 eV; ΔE = 1.61 ± 0.03 eV  (loss of acetaldehyde)
2. C.C=C(C)CN(C)C(C)=O; activation energy 4.11 ± 0.09 eV; ΔE = 0.87 ± 0.03 eV  (loss of methane)
3. C.C/N=C/C(C)(C)C.[C-]#[O+]; activation energy 4.33 ± 0.03 eV; ΔE = 1.36 ± 0.03 eV